Calculated relative energies of isomers, kcal/mol (gas phase, no zero-point energy; best shapes found; machine-learned potential, ±0.6 kcal/mol)

| isomer | energy |
|---|---|
| CSC(N)/C=C\O | 0.0 |
| CS/C=N/CCO | 1.5 |
| CSC(N)/C=C/O | 4.4 |
| CSC/N=C/CO | 6.0 |
| CS[C@H]1N[C@@H]1CO | 16.1 |
| CS/C=[NH+]/[CH-]CO | 36.1 |
| [CH2-]/[S+]=C/C(N)CO | 39.8 |

| isomer | energy |
|---|---|
| CCC(P)(C=O)CF | 0.0 |
| CCO/C=C(/P)CF | 12.9 |
| CCO[C@H]1P[C@H]1CF | 14.9 |
| CCOCC(=P)CF | 17.7 |
| FC[C@H](P)[C@H]1CCO1 | 17.7 |

| isomer | energy |
|---|---|
| N/N=C(/CO)COC=O | 0.0 |
| O=CNN=C(CO)CO | 1.0 |
| OCC1=NNC(O)OC1 | 1.9 |
| O/C=N/N=C(CO)CO | 5.3 |
| O/C=C1\COC(O)NN1 | 15.9 |

| isomer | energy |
|---|---|
| C[C@]1(O)C=C(Br)[C@H](O)CC1 | 0.0 |
| C=C[C@]1(C)C[C@H](Br)[C@@H](O)O1 | 6.4 |
| C=C(Br)C(O)C/C=C(/C)O | 17.1 |
| C=CC(C)(O)C/C(Br)=C/O | 19.7 |
| C[C@]1(O)C[C@@]2(Br)[C@H](O)C[C@H]21 | 24.9 |